Isomers by computed energy, kcal/mol (gas phase, no zero-point energy; best shapes found; ±0.6 kcal/mol)

| isomer | energy |
|---|---|
| CC1CC=C(CN)O1 | 0 |
| CC/C=C\C(=O)CN | 1 |
| C=CCCC(=O)CN | 2 |
| C/C=C\CC(=O)CN | 3 |
| C=CC/C=C(\O)CN | 11 |

---

| isomer | energy |
|---|---|
| O=CB1OC2CN1C2 | 0 |
| C=CCN1OB1C=O | 33 |
| O=C[B-]12CC3CN1[O+]32 | 49 |

---

| isomer | energy |
|---|---|
| COC[C@@]1(O)C(=S)[C@@H](C)[C@@H]1C | 0 |
| COC[C@@]1(O)C(S)=C(C)[C@@H]1C | 1 |
| CC[C@H](C)[C@]1(COC)OC1=S | 7 |

---

| isomer | energy |
|---|---|
| C=C(C)CC(=O)/C=C(\C)[O-] | 0 |
| C=C(C)CC(=O)/C(C)=C/[O-] | 2 |
| C=C(C)/C=C(\[O-])CC(C)=O | 8 |
| C=C([CH2-])CC(=O)CC(C)=O | 35 |
| CC(=O)C1C[C-](C)CC1=O | 38 |